Isomers, calculated energies in kcal/mol (electronic energies, gas phase; best shapes found; machine-learned potential)

| isomer | energy |
|---|---|
| C[C@@]1([C@]2(N)SN2O)CN1 | 0.0 |
| C[C@@]1([C@](N)(S)N=O)CN1 | 0.7 ± 0.6 |
| C[C@@]1([C@](N)([S-])[NH+]=O)CN1 | 10.3 ± 0.6 |

---

| isomer | energy |
|---|---|
| CC(=O)/C=C(/[O-])CCO | 0.0 |
| C=C([O-])CC(=O)CCO | 13.7 ± 0.4 |
| CC(=O)C/C([O-])=C/CO | 15.7 ± 0.4 |
| C/C([O-])=C\C(O)=C\CO | 28.0 ± 0.4 |
| CC(O)=C=C([O-])CCO | 40.7 ± 0.4 |
| CC([O-])=C=C(O)CCO | 41.3 ± 0.4 |
| CC(=O)CC(=O)C[CH-]O | 62.1 ± 0.4 |

---

| isomer | energy |
|---|---|
| C#C/N=C1/C=[N+]([O-])C1 | 0.0 |
| [O-]/N=C\C1=CCC#[N+]1 | 9.7 ± 2.1 |
| O/N=C\C1=CC=C=N1 | 10.6 ± 2.1 |
| O=N/C=C1\CC=C=N1 | 15.2 ± 2.1 |
| [O-]/N=C\C1C=CC#[N+]1 | 15.5 ± 2.1 |
| [O-]/N=C/C1C=CC#[N+]1 | 16.4 ± 2.1 |
| ON=C=C1CC=C=N1 | 42.0 ± 2.1 |

---

| isomer | energy |
|---|---|
| C=C(C)CC(=O)N(C)C | 0.0 |
| CN(C)C(=O)CC1CC1 | 9.5 ± 0.6 |
| CN(C)/C(O)=C/C1CC1 | 30.2 ± 0.6 |
| C[NH+](C)/C([O-])=C/C1CC1 | 46.6 ± 0.6 |

---

| isomer | energy |
|---|---|
| CC(=O)N(C)CCCl | 0.0 |
| C/N=C(\C)OCCCl | 18.2 ± 0.6 |
| CN1C[C@@H](Cl)[C@]1(C)O | 24.2 ± 0.6 |
| C=C(O)N(C)CCCl | 25.2 ± 0.6 |

---

| isomer | energy |
|---|---|
| O=S1(=O)CCC=C1[SiH3] | 0.0 |
| C/C=C\C([SiH3])=S(=O)=O | 29.2 ± 0.6 |
| O=S1(O[SiH3])=C=CCC1 | 36.7 ± 0.6 |
| O=S1(O)=C([SiH3])C=CC1 | 38.8 ± 0.6 |
| O=S1(O)=CCC=C1[SiH3] | 44.3 ± 0.6 |

---

| isomer | energy |
|---|---|
| C=C(CC)CN(C)C(C)=O | 0.0 |
| C=CCCCN(C)C(C)=O | 2.8 ± 0.7 |
| CC(=O)N(C)CC1CCC1 | 6.1 ± 0.7 |

---

| isomer | energy |
|---|---|
| O=S1(=O)CCC=C1c1ccc(Cl)cc1 | 0.0 |
| O=S1(=O)[C@@H]2CC[C@@]21c1ccc(Cl)cc1 | 39.9 ± 1.0 |
| O=S1(O)=C(c2ccc(Cl)cc2)C=CC1 | 43.1 ± 1.0 |

---

| isomer | energy |
|---|---|
| C=C(C)C(O)(Cl)C(C)=O | 0.0 |
| C=C1CO[C@@H](C)[C@@]1(O)Cl | 8.6 ± 0.6 |
| C=C(COCC)C(=O)Cl | 10.5 ± 0.6 |
| C=CC(O)(Cl)C(=C)CO | 20.4 ± 0.6 |

---

| isomer | energy |
|---|---|
| O=C1CCC=NC1 | 0.0 |
| OC1=CN=CCC1 | 6.8 ± 0.5 |
| OC1=CCC=NC1 | 7.0 ± 0.5 |
| [O-]C1=C[NH+]=CCC1 | 17.0 ± 0.5 |
| C1=N[C@@H]2O[C@@H]2CC1 | 20.5 ± 0.5 |
| C=C/C=N\CC=O | 24.8 ± 0.5 |
| OC12CC=CN1C2 | 27.2 ± 0.5 |